Lowest calculated barriers found (gas phase, electronic energies; products apart; closed-shell steps only)

reaction, reaction energy, barrier (kcal/mol)
C[C@H]1[C@H](C#N)C[C@@H]1O -> C/C=C/C#N.C=CO | 20 ± 1 | 64 ± 2
C[C@H]1[C@H](C#N)C[C@@H]1O -> CC1=CCC1C#N.O | 16 ± 1 | 76 ± 1
C[C@H]1[C@H](C#N)C[C@@H]1O -> C[C@H](C=O)[C@@H](C)C#N | -11 ± 1 | 79 ± 1
C[C@H]1[C@H](C#N)C[C@@H]1O -> CCC(C#N)CC=O | -9 ± 1 | 79 ± 1
C[C@H]1[C@H](C#N)C[C@@H]1O -> C#N.CC1=CCC1O | 34 ± 1 | 96 ± 1